[1,3] hydrogen shift, calculated barrier and reaction energy (gas phase, electronic energies; closed-shell steps only; machine-learned potential, ±0.6 kcal/mol)

(barrier, reaction energy; kcal/mol)
CC(=O)C(=O)CS(C)=O>>[CH2-][S+](O)CC(=O)C(C)=O  52.7  +29.1
CC(=O)C(=O)CCO>>C=C(O)C(=O)CCO  73.5  +3.8
Sn1nn[nH][nH][nH]1>>[S-]N1N=NNN[NH2+]1  35.4  +17.8
O=C(CS)C(=O)CCCl>>O=C(CS)/C(O)=C/CCl  74.8  +3.1
CNC1COC(=O)P1>>CNC1COC(O)=P1  57.5  +11.7
C[C@H]1[C@H](N)CN1CF>>C[C-]1C([NH3+])CN1CF  77.2  +74.2